Lowest calculated barriers found (gas phase, no zero-point energy; relative to separate molecules; ±0.5 kcal/mol)

Reactant: C=CCC.C=NCCN
Product: CCCCC/N=C/CN
Barrier: 30 kcal/mol
Reaction energy: -28 kcal/mol

Reactant: C=CCC.C=NCCN
Product: C/C=C/CCNCCN
Barrier: 32 kcal/mol
Reaction energy: -20 kcal/mol

Reactant: C=CCC.C=NCCN
Product: CCC(C)C/N=C\CN
Barrier: 34 kcal/mol
Reaction energy: -23 kcal/mol

Reactant: C[C@@]1(Cl)O[C@@H]1Br
Product: CC(Cl)(Br)C=O
Barrier: 38 kcal/mol
Reaction energy: -19 kcal/mol

Reactant: C[C@@]1(Cl)O[C@@H]1Br
Product: CC(=O)C(Cl)Br
Barrier: 48 kcal/mol
Reaction energy: -21 kcal/mol

Reactant: C[C@@]1(Cl)O[C@@H]1Br
Product: C=C(Cl)C(O)Br
Barrier: 60 kcal/mol
Reaction energy: -12 kcal/mol